Computed reactions, easiest found (electronic energies, gas phase; reactants and products apart; closed-shell steps only; machine-learned potential)

reaction, barrier, reaction energy (kJ/mol)
CC(C=O)CC#N>>C=C=N.C=CC=O,289 ± 2,208 ± 2
CC(C=O)CC#N>>C/C(=C\O)CC#N,311 ± 2,33 ± 2
CC(C=O)CC#N>>C=CCC#N.C=O,342 ± 2,139 ± 2
CC(C=O)CC#N>>C[C@@H]1C=C=N[C@@H]1O,364 ± 2,327 ± 9
CC(C=O)CC#N>>C[C@@H]1C=C=N[C@H]1O,365 ± 2,331 ± 9
CC(C=O)CC#N>>C=C=N.CC=C=O,382 ± 2,210 ± 2
CC(C=O)CC#N>>CC(C=O)C=C=N,397 ± 2,118 ± 2
C#C/C(S)=N/C#N>>C#CC(=S)N=C=N,109 ± 2,23 ± 2
C#C/C(S)=N/C#N>>C=C1S/C1=N\C#N,243 ± 2,-4 ± 2
CP(C)CC(C=O)C=O>>CP(C)C/C(C=O)=C/O,251 ± 3,-32 ± 3
CP(C)CC(C=O)C=O>>C=O.CP(C)CC=C=O,280 ± 3,114 ± 3
CP(C)CC(C=O)C=O>>C=CC=O.CP(C)C=O,321 ± 3,94 ± 3
CP(C)CC(C=O)C=O>>CP1CC(=O)C(C=O)C1.[H][H],371 ± 3,48 ± 3
Br.CC(=O)OO>>CC(O)(Br)OO,103 ± 2,16 ± 2
Br.CC(=O)OO>>CC(=O)Br.OO,121 ± 2,51 ± 2